Calculated reactions (gas phase, no zero-point energy)

reactant: COC[C@@]1(F)C[C@@]1(C)S
product: C=C(COC)C(C)(F)S
barrier: 2.28 ± 0.03 eV

reactant: COC[C@@]1(F)C[C@@]1(C)S
product: COCC(F)CC(C)=S
barrier: 2.48 ± 0.03 eV

reactant: COC[C@@]1(F)C[C@@]1(C)S
product: COCC(C)(F)C(C)=S
barrier: 2.56 ± 0.03 eV

reactant: COC[C@@]1(F)C[C@@]1(C)S
product: CO/C=C1/CC1(C)S.F
barrier: 3.01 ± 0.03 eV

reactant: COC[C@@]1(F)C[C@@]1(C)S
product: CO/C=C(\F)C(C)(C)S
barrier: 3.14 ± 0.09 eV

reactant: COC[C@@]1(F)C[C@@]1(C)S
product: COCC1=CC1(C)S.F
barrier: 3.32 ± 0.03 eV

reactant: COC[C@@]1(F)C[C@@]1(C)S
product: C=C1CC1(F)COC.S
barrier: 3.61 ± 0.03 eV

reactant: COC[C@@]1(F)C[C@@]1(C)S
product: COCC1(F)C=C1C.S
barrier: 3.63 ± 0.09 eV

reactant: BrCN1COO1
product: C=O.O=NCBr
barrier: 0.48 ± 0.09 eV

reactant: BrCN1COO1
product: O=[N+](C[O-])CBr
barrier: 0.57 ± 0.09 eV

reactant: BrCN1COO1
product: OOC/N=C\Br
barrier: 1.33 ± 0.09 eV

reactant: BrCN1COO1
product: BrN1COOC1
barrier: 1.69 ± 0.04 eV